Isomers by computed energy, kJ/mol (gas phase, no zero-point energy; best shapes found; ±3 kJ/mol)

| isomer | energy |
|---|---|
| O=C=CC1=CC(C=S)C(=S)O1 | 0 |
| O=C=C=C1CC(C=S)C(=S)O1 | 40 |
| O=C=C=C1OC(=S)CC1C=S | 43 |
| O=C=C=C1OC(=S)[C@H]2[C@H](S)[C@@H]12 | 63 |
| O=C=C=C1OC(S)=CC1C=S | 86 |
| O=C=C1SC2=CC(S)C=C1O2 | 265 |

| isomer | energy |
|---|---|
| C=CC1=C(N)N=CC1 | 0 |
| C#CC1CCN=C1N | 63 |
| NC1=NCCC12C=C2 | 141 |
| N=C1NCCC12C=C2 | 145 |
| N=C=NCCC1C=C1 | 232 |

| isomer | energy |
|---|---|
| CCC1C[S+]=C(O)[BH-]1S | 0 |
| CCC1CSC(=O)[BH-]1[SH2+] | 42 |
| CCC1C[SH+]C2(O)S[BH-]12 | 134 |
| CCC1CSC2([OH2+])S[BH-]12 | 195 |

| isomer | energy |
|---|---|
| C[SiH2]/N=C\OC(C)N | 0 |
| CC(N)N(C=O)C[SiH3] | 63 |
| CC(N)O/C=N/C[SiH3] | 107 |